Easiest reactions found, calculated (electronic energies, gas phase; relative to separate molecules; products apart, ions in contact; closed-shell steps only; from a machine-learned potential)

Reactions of B[C@@H](CN)C(=C)[C@H](N)OC=N

| product | barrier (kcal/mol) | reaction energy (kcal/mol) | kind |
|---|---|---|---|
| B[C@@H](CN)C(=C)[C@H](N)O.C#N | 70.8 ± 0.8 | 15.9 ± 0.8 | loss of hydrogen cyanide |

---

Reactions of CC/C(S)=C/C(C)Br

| product | barrier (kcal/mol) | reaction energy (kcal/mol) | kind |
|---|---|---|---|
| Br.C/C=C/C(=S)CC | 19.5 ± 0.6 | 15.6 ± 0.6 | loss of hydrogen bromide |
| Br.C/C=C(S)/C=C/C | 37.9 ± 0.6 | 18.5 ± 0.6 | loss of hydrogen bromide |
| Br.C=C/C=C(\S)CC | 41.1 ± 0.6 | 19.9 ± 0.6 | loss of hydrogen bromide |
| CCC(=S)CC(C)Br | 51.8 ± 0.6 | -2.5 ± 0.6 |  |
| C.CCC(=S)/C=C/Br | 67.6 ± 0.6 | 20.1 ± 0.6 | loss of methane |

---

Reactions of N=C1CN1S.O=C(Cl)CNS

| product | barrier (kcal/mol) | reaction energy (kcal/mol) | kind |
|---|---|---|---|
| N=C(CNS)SNCC(=O)Cl | 30.8 ± 0.8 | -50.6 ± 0.8 |  |

---

Reactions of C#CCCC(=[NH2+])OC(C)(C)C

| product | barrier (kcal/mol) | reaction energy (kcal/mol) | kind |
|---|---|---|---|
| C#CCCC(=[NH2+])OCC(C)C | 40.5 ± 0.8 | 3.6 ± 0.8 |  |
| C=C1CCC(OC(C)(C)C)=[NH+]1 | 52.9 ± 0.8 | -29.1 ± 0.8 |  |
| C.C#CCCC(=N)[O+]=C(C)C | 68.3 ± 0.8 | 42.5 ± 0.8 | loss of methane |

---

Reactions of N=COC1=CC(=O)CN1

| product | barrier (kcal/mol) | reaction energy (kcal/mol) | kind |
|---|---|---|---|
| C#N.O=C1CNC(=O)C1 | 30.7 ± 0.6 | -6.7 ± 0.6 | loss of hydrogen cyanide |
| C#N.O=C1C=C([O-])C[NH2+]1 | 31.9 ± 0.6 | 15.4 ± 0.6 | loss of hydrogen cyanide |
| N[C@@H]1OC2=NCC(=O)[C@@H]21 | 50.8 ± 0.6 | 25.9 ± 0.6 |  |
| C#N.O=C1C=C(O)NC1 | 61.1 ± 0.6 | 5.8 ± 0.6 | loss of hydrogen cyanide |
| N=COc1cc(O)c[nH]1 | 71.2 ± 0.7 | 6.9 ± 0.6 | [1,3] hydrogen shift |
| N=C[OH+]C1=NCC([O-])=C1 | 76.5 ± 0.6 | 68.9 ± 0.6 | [1,3] hydrogen shift |
| N=COC1=CC2(O)CN12 | 108.2 ± 0.7 | 63.6 ± 0.6 |  |

---

Reactions of CC1(Br)CN=[B-](S)/C1=[NH+]\N

| product | barrier (kcal/mol) | reaction energy (kcal/mol) | kind |
|---|---|---|---|
| C=NB(S)/C(NN)=C(\C)Br | 21.9 ± 0.7 | -4.4 ± 0.7 | ring opening |
| CC(Br)(/C=N/N)C/N=B\S | 53.0 ± 0.7 | -7.5 ± 0.7 |  |
| C[C@@]1(Br)C=NB(S)[C@H]1NN | 56.5 ± 0.7 | -12.0 ± 0.7 | hydrogen shift |

---

Reactions of C=C(O)N(O)C(O)NC=O

| product | barrier (kcal/mol) | reaction energy (kcal/mol) | kind |
|---|---|---|---|
| C/C(O)=N/O.O=CNC=O | 14.8 ± 0.7 | -14.8 ± 0.7 |  |
| C=C(O)N(O)C=O.N=CO | 21.8 ± 0.7 | 13.8 ± 0.7 |  |
| C/C(O)=[N+](/[O-])C(O)/N=C\O | 28.2 ± 0.7 | -6.8 ± 0.7 |  |
| O.O=CNC=O.OC1=NC1 | 46.2 ± 0.7 | 5.0 ± 0.7 |  |
| CC(=O)N(O)C(O)NC=O | 48.5 ± 0.7 | -22.4 ± 0.7 | [1,3] hydrogen shift |
| OC1=N[C@@H](O)N[C@H](O)OC1 | 59.7 ± 0.7 | -34.9 ± 0.7 |  |
| C=C=O.O=CNC(O)NO | 71.4 ± 0.7 | 13.6 ± 0.8 | loss of ketene |

---

Reactions of C/C(C#CF)=C/C#N

| product | barrier (kcal/mol) | reaction energy (kcal/mol) | kind |
|---|---|---|---|
| CC1=C=C(F)N=C=C1 | 31.6 ± 0.6 | 19.4 ± 2.1 | ring closure (ring of 6) |
| C=C(C#CF)CC#N | 81.7 ± 0.6 | 3.6 ± 0.6 | [1,3] hydrogen shift |
| CC(=C=C=N)C#CF | 108.5 ± 0.6 | 39.8 ± 0.6 |  |